Substituent effects on [R]C1=CC1 with methanethiol (addition), computed (gas phase, electronic energies; relative to separate molecules; lowest routes found; machine-learned potential)

R = chloromethyl: CS.ClCC1=CC1 → CSC1(CCl)CC1

R,barrier / eV,reaction energy / eV
methoxy,1.37 ± 0.02,-2.15 ± 0.02
tert-butyl,1.51 ± 0.03,-1.97 ± 0.03
aminomethyl,1.52 ± 0.02,-2.17 ± 0.02
hydroxymethyl,1.52 ± 0.09,-2.24 ± 0.02
bromo,1.53 ± 0.09,-2.23 ± 0.02
silyl,1.56 ± 0.02,-1.99 ± 0.02
chloromethyl,1.57 ± 0.02,-2.19 ± 0.02
methylsulfinyl,1.58 ± 0.03,-2.43 ± 0.02
allyl,1.58 ± 0.03,-2.12 ± 0.02
difluoromethyl,1.64 ± 0.02,-2.36 ± 0.02
2-hydroxyethyl,1.65 ± 0.03,-2.05 ± 0.02
fluoromethyl,1.65 ± 0.02,-2.22 ± 0.02